Computed barriers for different R in [R]CC(=O)OC(C)=O with vinyl alcohol (addition) (gas phase, electronic energies; relative to separate molecules; lowest routes found)

R = difluoromethyl: C=CO.CC(=O)OC(=O)CC(F)F → C=COC(C)(O)OC(=O)CC(F)F

barrier, kcal/mol
C=CO.CC(=O)OC(=O)CC(F)F → C=COC(C)(O)OC(=O)CC(F)F: 38.4 ± 0.9
C=CO.CC(=O)OC(=O)CB(O)O → C=COC(C)(O)OC(=O)CB(O)O: 38.7 ± 0.9
C=CO.CC(=O)OC(=O)C[SiH3] → C=COC(C)(O)OC(=O)C[SiH3]: 39.6 ± 0.8
C=CO.CC(=O)OC(=O)CF → C=COC(C)(O)OC(=O)CF: 39.8 ± 0.8
C=CO.CC(=O)OC(=O)CCN → C=COC(C)(O)OC(=O)CCN: 41.0 ± 0.9
C=CO.CC(=O)OC(=O)CO → C=COC(C)(O)OC(=O)CO: 42.1 ± 0.5